Computed reactions and their energies (gas phase, electronic energies; products apart; closed-shell steps only; ±0.6 kcal/mol)

# C=C1CO[C@H]2C(=C1C)[C@@H]2C
* C=C=C(C)C1=CC1C.C=O, energy change +45 kcal/mol
* CC1=C(C)C2=C(OC1)C2C, energy change +13 kcal/mol

# C=C[C@](C)(NC)[C@@H](C)O
* C/C=C(\C)NC.CC=O, energy change +8 kcal/mol
* C/C=C(/C)NC.C=CO, energy change +18 kcal/mol
* CN[C@]1(C)[C@@H](C)O[C@H]1C, energy change +3 kcal/mol
* C=CC(C)(C=C)NC.O, energy change +16 kcal/mol
* CN[C@@]1(C)CCO[C@@H]1C, energy change -9 kcal/mol
* C.C=CC(C)(C=O)NC, energy change +12 kcal/mol
* C=CC(C)NC.CC=O, energy change +15 kcal/mol

# CC(P)C1CCC1
* C=C.C=CC(C)P, energy change +23 kcal/mol
* C=CCCC(C)P, energy change -2 kcal/mol
* C=C[C@H](C)[C@@H](C)P, energy change -3 kcal/mol
* C.P=CC1CCC1, energy change +19 kcal/mol
* PCCC1CCC1, energy change +1 kcal/mol

# OC[C@]12N[C@H]1S2
* N=CC(=S)CO, energy change -46 kcal/mol
* N=C(C=S)CO, energy change -45 kcal/mol
* OC[C@@H]1[C@@H]2SN21, energy change -5 kcal/mol

# CC1(C(=O)F)C=N1
* CC(C#N)C(=O)F, energy change -37 kcal/mol
* [C-]#[N+]C(C)C(=O)F, energy change -15 kcal/mol
* CC(=C=N)C(=O)F, energy change -21 kcal/mol
* [C-]#[N+]/C(C)=C(\O)F, energy change +1 kcal/mol
* Cc1ncoc1F, energy change -22 kcal/mol

# COC(C)(C)C(C)CF
* CC(C)=C(C)CF.CO, energy change +16 kcal/mol
* C=C(C)C(C)CF.CO, energy change +16 kcal/mol
* COC(C)(C)C(C)(C)F, energy change -7 kcal/mol
* CC1CCOC1(C)C.F, energy change -11 kcal/mol
* C.C=C(OC)C(C)CF, energy change +15 kcal/mol
* C=C(C)OC.CCCF, energy change +17 kcal/mol

# CC[C@]1(N=O)CCC[C@@H]1C
* C=CCCC/C(CC)=N/O, energy change +1 kcal/mol
* C=CCC(C)/C(CC)=N\O, energy change +1 kcal/mol
* CCC1=NOC(C)CCC1, energy change -9 kcal/mol

# C#CC(=O)C(=O)C(=O)Br
* C#CC(=O)C(=O)Br.[C-]#[O+], energy change -3 kcal/mol
* O=C1C2=C=COC1(Br)O2, energy change +71 kcal/mol